Isomers, calculated energies in kJ/mol (electronic energies, gas phase; best shapes found; ±3 kJ/mol)

| isomer | energy |
|---|---|
| F[C@]1(Br)C[C@@H]2N[C@H]1CS2 | 0 |
| F[C@]1(Br)CC=N[C@H]1CS | 29 |
| CS[C@@H]1C[C@](F)(Br)C=N1 | 44 |

| isomer | energy |
|---|---|
| CN1CC(N)C=NC1=S | 0 |
| CNCC1C=NC(=S)N1 | 0 |
| CN1CC(N)=CN=C1S | 6 |
| CN1C[C@H]2N[C@H]2NC1=S | 18 |
| CN1CC2(N)CN2C1=S | 31 |
| C[NH+]1CC(N)=CN=C1[S-] | 71 |
| C[N+]1=CC(N)CN=C1[S-] | 93 |
| C=[N+](C)/C([S-])=N\C=C\N | 177 |